Isomers, calculated energies in kJ/mol (gas phase, electronic energies; best shapes found)

C/C(O[B-](F)(F)F)=[O+]/CC(C)C < CC(C)COC(C)(F)OB(F)F < CC(C)[C@@H]1O[C@]1(C)[OH+][B-](F)(F)F
0, 86 ± 4, 136 ± 4

---

N=CC(=N)O < N=C/C=N\O < N/C=C\N=O < N=C[C]NO
0, 179 ± 1, 202 ± 1, 329 ± 1

---

C=C(C=N)C=S < C=C/C=N\C=S < C=C1C=NC1S < C=C=C/N=C/S < C[C@@]12C=N[C@@H]1S2 < C=C1CN2SC12 < SCC1=CN=C1
0, 8 ± 2, 64 ± 2, 80 ± 2, 100 ± 2, 128 ± 2, 205 ± 2

---

CNCC(C)C(=O)P < CNC/C(C)=C(\O)P < CNC[C@@]1(C)P[C@H]1O < C[NH2+]C/C(C)=C(\O)[PH-]
0, 24 ± 2, 36 ± 2, 174 ± 2

---

COC1=NNC(=N)C1O < CO/C(=N/N)C(O)C#N < CO[C@@]1(N=N)C(=N)[C@H]1O
0, 29 ± 3, 260 ± 3

---

CC1=C(C)SCO1 < C=C1OCSC1C < C=C1CCOCS1 < C[C@@]12C[C@@H]1OCS2
0, 16 ± 2, 26 ± 2, 68 ± 2

---

NC1CSC1=O < C=CC(=S)ON < NOC1=CCS1
0, 202 ± 2, 265 ± 2

---

CC(=O)C1(F)C=C(O)CO1 < COC(F)(C=C=O)C(C)=O < COC(F)(C#CO)C(C)=O < COC1(C)OC(O)=C=C1F
0, 61 ± 3, 205 ± 3, 218 ± 3

---

CNC1(C)NCN=C1Br < C=NC(=N)C(C)(Br)NC < CNC(C)(Br)C1=NCN1 < C[NH2+]C(C)(Br)C1=N[CH-]N1
0, 16 ± 3, 60 ± 3, 314 ± 3

---

CC1=CC(=C=C=O)OCC1=N < CC(=C=C=C=C=O)C(=N)CO < CC1=C=C(C#CO)OCC1=N < CC1=C2C3=C=C(O)NC12CO3
0, 145 ± 4, 288 ± 3, 427 ± 3